Calculated reaction energies (gas phase, electronic energies; products apart, ions in contact)

CC(N)(Br)N=O
→ Br.CC(=N)N=O: reaction energy +17.0 ± 2.0 kcal/mol
→ CC(N)=[N+]=O.[Br-]: reaction energy +24.4 ± 2.0 kcal/mol
→ C/C(N)=N\OBr: reaction energy +15.9 ± 0.4 kcal/mol